Computed reactions, easiest found (gas phase, no zero-point energy; reactants and products apart; closed-shell steps only)

C[C@H]1C[C@](C#N)(N=C=O)C1

| product | barrier (kcal/mol) | reaction energy (kcal/mol) | kind |
|---|---|---|---|
| CC1C=C(C#N)C1.N#CO | 62.7 ± 0.7 | 41.2 ± 0.7 |  |
| CC1CC(=O)N=C(C#N)C1 | 74.5 ± 0.7 | -10.1 ± 0.7 | [1,3] shift of a group |

---

CBC.COC(=O)/C=C/B(O)O

| product | barrier (kcal/mol) | reaction energy (kcal/mol) | kind |
|---|---|---|---|
| COC(=O)/C=C/B(O)OB(C)C.[H][H] | 20.0 ± 0.8 | -26.5 ± 0.8 |  |
| CO/C(O)=C/C(B(C)C)B(O)O | 45.0 ± 0.9 | -10.4 ± 0.8 | addition |
| CBCC(=O)/C=C/B(O)O.CO | 70.8 ± 0.8 | 13.2 ± 0.8 |  |

---

CC1=C2CCCOC12

| product | barrier (kcal/mol) | reaction energy (kcal/mol) | kind |
|---|---|---|---|
| CC1=CC12CCCO2 | 46.1 ± 0.4 | -4.2 ± 0.3 | [1,3] shift of a group |
| CC1C=C1CCC=O | 55.0 ± 0.3 | -0.3 ± 0.3 |  |
| CC1=CC1CCC=O | 59.2 ± 0.3 | -0.7 ± 0.3 |  |
| C=CCC1=C(C)C1O | 79.6 ± 0.3 | 4.2 ± 0.3 |  |

---

C1=CCNNC=1.O=C=CCCCl

| product | barrier (kcal/mol) | reaction energy (kcal/mol) | kind |
|---|---|---|---|
| O=C(CCCCl)C1=CCNN=C1 | 27.2 ± 0.8 | -82.0 ± 0.8 | addition |

---

CN.COC(=O)/C=C\N

| product | barrier (kcal/mol) | reaction energy (kcal/mol) | kind |
|---|---|---|---|
| CNC(N)CC(=O)OC | 45.5 ± 0.6 | -10.7 ± 0.6 | addition |
| COC(O)(/C=C\N)CN | 88.4 ± 0.6 | 10.0 ± 0.6 | addition |

---

C#CC/C=C/C(=O)OC.c1c[nH]cn1

| product | barrier (kcal/mol) | reaction energy (kcal/mol) | kind |
|---|---|---|---|
| COC(=O)/C=C/CC1=C[C@@H]2C=N[C@H]1N2 | 31.6 ± 1.0 | -7.1 ± 1.0 | [4+2] cycloaddition |
| C#CCC(/C=C(\O)OC)c1c[nH]cn1 | 44.0 ± 1.0 | -4.4 ± 1.0 | addition |

---

C=C1C[C@@H](C)[C@@H]1Cl

| product | barrier (kcal/mol) | reaction energy (kcal/mol) | kind |
|---|---|---|---|
| C=C1C=C(C)C1.Cl | 58.4 ± 0.5 | 18.9 ± 0.5 | loss of hydrogen chloride |

---

COC(=O)/C=C/c1ccc(F)cc1.[SiH4]

| product | barrier (kcal/mol) | reaction energy (kcal/mol) | kind |
|---|---|---|---|
| CO/C(=C/Cc1ccc(F)cc1)O[SiH3] | 35.0 ± 1.0 | -22.4 ± 1.0 | addition |
| CO/C(=C\Cc1ccc(F)cc1)O[SiH3] | 62.3 ± 1.0 | -19.9 ± 1.0 | addition |

---

C=C(CSC)CN(C)CCO

| product | barrier (kcal/mol) | reaction energy (kcal/mol) | kind |
|---|---|---|---|
| C=C(C)CN(C)CCO.C=S | 43.0 ± 0.8 | 27.5 ± 0.8 |  |

---

C[C@@](N)(C=N)[C@@]1(O)NO1

| product | barrier (kcal/mol) | reaction energy (kcal/mol) | kind |
|---|---|---|---|
| CC(N)(C=N)/C(O)=[NH+]\[O-] | 33.9 ± 0.6 | -1.4 ± 0.7 | ring opening |
| CC(N)(C=N)/C(O)=[NH+]/[O-] | 41.5 ± 0.6 | -7.6 ± 0.6 | ring opening |

---

COC(=O)/C=C\S.NO

| product | barrier (kcal/mol) | reaction energy (kcal/mol) | kind |
|---|---|---|---|
| COC(=O)CC(S)ON | 44.0 ± 0.6 | -14.2 ± 0.6 | addition |
| COC(O)(/C=C\S)NO | 47.2 ± 0.6 | 6.9 ± 0.6 | addition |

---

C=C(CC(F)OC)C(C)C

| product | barrier (kcal/mol) | reaction energy (kcal/mol) | kind |
|---|---|---|---|
| C=C(/C=C\OC)C(C)C.F | 52.8 ± 0.7 | 17.1 ± 0.7 | loss of hydrogen fluoride |
| C=C(/C=C/F)C(C)C.CO | 74.1 ± 0.7 | 23.3 ± 0.7 | loss of methanol |
| CO[C@@H](F)C[C@H]1CC1(C)C | 74.6 ± 0.7 | 4.0 ± 0.7 |  |
| C#CCC(F)OC.CCC | 110.7 ± 0.7 | 36.2 ± 0.7 |  |
| C#CC(C)C.COC(C)F | 120.0 ± 0.7 | 33.2 ± 0.7 |  |